Isomers by computed energy, kcal/mol (gas phase, electronic energies; best shapes found; machine-learned potential, ±0.5 kcal/mol)

C=CCC(=O)/C=C(/C)[O-] < C=C/C=C([O-])/C=C(/C)O < C=C/C=C(\[O-])CC(C)=O < C=CC(C(=C)[O-])C(C)=O < C=CCC(=O)CC(=C)[O-] < CC(=O)C1C[CH-]CC1=O < C=[C-]CC(=O)CC(C)=O
0, 4, 6, 17, 19, 38, 49